Computed reactions, easiest found (electronic energies, gas phase; closed-shell steps only; machine-learned potential, ±1.8 kJ/mol)

**O=C1CCCC1c1ccco1**

| product | reaction energy (kJ/mol) | barrier (kJ/mol) | kind |
|---|---|---|---|
| OC1=C(c2ccco2)CCC1 | +9 | 310 | [1,3] hydrogen shift |
| C=CCC(=O)/C=C1\CC=CO1 | +119 | 314 |  |
| OC1=CCCC1c1ccco1 | +42 | 320 | [1,3] hydrogen shift |
| C1=C[C@@H]2O[C@H]3CCCC3=C2O1 | +187 | 322 |  |
| O=C1C[C@@H]2C[C@H]1[C@]21C=CCO1 | +129 | 341 |  |
| C=C=CC(=O)C1CCCC1=O | +101 | 376 |  |
| O=C=CCCCc1ccco1 | +91 | 379 |  |
| O=CC=C=CC1CCCC1=O | +119 | 382 |  |
| C1=C2O[C@@H]3CC=C(O3)[C@@H]2CC1 | +209 | 417 |  |